Addition, calculated (gas phase, electronic energies; relative to separate molecules; closed-shell steps only)

(barrier, reaction energy; kJ/mol)
- C=C1CNPS1.CC(O)(O)N=O → O=NC(O)(O)CCC1CNPS1: 378 ± 4, -83 ± 4
- C/N=C/c1ccc(C#N)cc1.O → C/N=C/C1(O)C=CC(C#N)=CC1: 307 ± 4, 88 ± 4
- C/N=C/C(N)=O.C=[N+](C)[O-] → C/N=C/C(=O)NCN(C)O: 84 ± 3, -80 ± 3
- C/N=C/C(F)(F)F.C=CN(C)C → C=NC(CCN(C)C)C(F)(F)F: 117 ± 4, -100 ± 4
- C=NCc1cccs1.CN → C=NCC1(NC)CC=CS1: 231 ± 3, -17 ± 3
- C=COC.C=NCCCl → COC(C)C/N=C\CCl: 162 ± 3, -91 ± 3
- C=NCOc1ccccc1.C=[N+](C)[O-] → C[N+](C)([O-])C/N=C\Oc1ccccc1: 161 ± 9, -40 ± 4
- C=C1CC(S)C1.ClC1C=CNO1 → S[C@@H]1C=C(C[C@H]2C[C@H](Cl)ON2)C1: 144 ± 4, -105 ± 4
- C=C1CC(S)C1.ClC1C=CNO1 → S[C@H]1C[C@H](C[C@@H]2C=NO[C@H]2Cl)C1: 124 ± 4, -157 ± 4
- C/N=C/CF.C=P → CPN(C)/C=C\F: 82 ± 2, -117 ± 2